Substituent effects on [R]CF with 1,3-butadiene (addition), computed (gas phase, no zero-point energy; relative to separate molecules; closed-shell steps only; lowest routes found; from a machine-learned potential)

R = cyanomethyl: C=CC=C.N#CCCF → C/C=C\CC(F)CC#N

| R | barrier (kcal/mol) | reaction energy (kcal/mol) |
|---|---|---|
| dimethylphosphino | 53 ± 2 | -24 ± 1 |
| bromo | 55 ± 2 | -26 ± 1 |
| ethyl | 56 ± 2 | -24 ± 1 |
| cyanomethyl | 56 ± 2 | -25 ± 1 |
| trifluoromethyl | 56 ± 1 | -25 ± 1 |
| H | 58 ± 2 | -24 ± 1 |
| acetamido | 58 ± 2 | -26 ± 1 |